Calculated reactions and barriers (gas phase, electronic energies; relative to separate molecules; closed-shell steps only; machine-learned potential)

CC1=C[S:1][CH:2]1C → C/C(C=[S:1])=[CH:2]\C (ring opening): broken S1-C2; reaction energy -4.9 ± 0.5 kcal/mol; activation energy 26.2 ± 0.4 kcal/mol

CC1=C[S:1][CH:2]1C → C/C(C=[S:1])=[CH:2]/C (ring opening): broken S1-C2; reaction energy -3.4 ± 0.5 kcal/mol; activation energy 34.3 ± 0.4 kcal/mol

CC1[C:2]([CH3:1])=[CH:3][S:4]1 → CC1/[C:2](=[CH:3]\[CH3:1])[S:4]1 (rearrangement): broken C1-C2, C3-S4; formed C1-C3, C2-S4; reaction energy 5.4 ± 0.4 kcal/mol; activation energy 103.5 ± 0.4 kcal/mol

---

N/C(N=[CH2:1])=[C:2](/N)O → NC1=N[CH2:1][C:2]1(N)O (ring closure (ring of 4)): formed C1-C2; reaction energy 0.2 ± 0.5 kcal/mol; activation energy 37.5 ± 0.5 kcal/mol

C=N/C(N)=C(\[NH2:1])[OH:2] → C=N/C(N)=C(\[NH3+:1])[O-:2] ([1,3] hydrogen shift): broken O2-H3; formed N1-H3; reaction energy 13.7 ± 0.5 kcal/mol; activation energy 37.6 ± 0.5 kcal/mol

O/C(=C(/[N:2]=[CH2:1])[NH2:3])[NH2:4] → OC(C([NH:2][CH3:1])=[NH:3])=[NH:4] (rearrangement): broken N3-H5, N4-H6; formed C1-H5, N2-H6; reaction energy -18.5 ± 0.5 kcal/mol; activation energy 54.7 ± 0.5 kcal/mol

---

N/C(S)=C1/[CH2:1][O:2]1 → [NH2+]=C(S)C(=[CH2:1])[O-:2] (ring opening): broken C1-O2; reaction energy -16.8 ± 0.4 kcal/mol; activation energy 21.5 ± 2.0 kcal/mol

N/C([SH:1])=[C:2]1/CO1 → NC(=[S:1])[CH:2]1CO1 ([1,3] hydrogen shift): broken S1-H3; formed C2-H3; reaction energy -29.3 ± 0.4 kcal/mol; activation energy 34.1 ± 0.4 kcal/mol

---

FC[C:1]1([SH:2])N[S:3]1.SC1=C2[C:4](=CO1)[CH2:5]2 → FC[C:1](N[S:3][CH2:5]c1c(S)oc[cH:4]1)=[S:2] (two become one): broken C1-S3, S2-H6, C4-C5; formed S3-C5, H6-C4; reaction energy -110.2 ± 0.9 kcal/mol; activation energy 27.6 ± 0.9 kcal/mol

F[CH2:1]C1(S)NS1.S[C:2]1=C2CC2=[CH:3]O1 → F[C@H:1]([C@]1(S)NS1)[C@@:2]1(S)O[CH2:3]C2=C1C2 (addition): broken C1-H4; formed C1-C2, H4-C3; reaction energy -12.4 ± 0.9 kcal/mol; activation energy 53.3 ± 2.2 kcal/mol

---

C[CH:2]1CCC[CH+:1]C1 → C[C+:2]1CCC[CH2:1]C1 (hydrogen shift): broken C2-H3; formed C1-H3; reaction energy -11.7 ± 0.3 kcal/mol; activation energy 5.2 ± 0.3 kcal/mol

CC1C[CH2:1][CH2:2][CH+:3][CH2:4]1 → CC1C[CH2:1][CH+:3][CH2:2][CH2:4]1 (rearrangement): broken C1-C2, C3-C4; formed C1-C3, C2-C4; reaction energy 3.7 ± 0.3 kcal/mol; activation energy 24.2 ± 0.3 kcal/mol

C[CH:4]1CC[CH2:1][CH+:2][CH2:3]1 → C[CH:4]1CC[CH2:1][CH2:3][CH+:2]1 (rearrangement): broken C1-C2, C3-C4; formed C1-C3, C2-C4; reaction energy 3.6 ± 0.3 kcal/mol; activation energy 25.3 ± 0.3 kcal/mol

C1C[CH+:1][CH2:2][CH:3]([CH3:4])C1 → C1C[CH2:1][CH2:2][CH2:4][CH+:3]C1 (rearrangement): broken C2-C3, C4-H5; formed C1-H5, C2-C4; reaction energy 3.3 ± 0.3 kcal/mol; activation energy 29.2 ± 0.3 kcal/mol

---

Cc1n[cH:1][o:2]c(=O)c1C → C/C([N+]#[C-:1])=C(\C)C(=O)[OH:2] (rearrangement): broken C1-O2, C1-H3; formed O2-H3; reaction energy 26.5 ± 0.6 kcal/mol; activation energy 72.9 ± 0.6 kcal/mol

Cc1c([CH3:1])ncoc1=[O:2] → CC1=C([OH:2])OC=NC1=[CH2:1] ([1,5] hydrogen shift): broken C1-H3; formed O2-H3; reaction energy 23.9 ± 0.6 kcal/mol; activation energy 105.3 ± 0.7 kcal/mol

C[c:4]1c([CH3:1])[n:2][cH:3]oc1=O → C[C:4]12C(=O)O[CH2:3][N:2]1C2=[CH2:1] (rearrangement): broken C1-H5; formed N2-C4, C3-H5; reaction energy 42.7 ± 0.6 kcal/mol; activation energy 116.3 ± 0.8 kcal/mol